Easiest computed reactions found for O=CCC(=O)O, by partner (gas phase, no zero-point energy; relative to separate molecules; ±0.5 kcal/mol)

acetic acid: CC(=O)OC(O)CC(=O)O, barrier 8 kcal/mol, ΔE -12 kcal/mol
hydrogen chloride: O=CCC(O)(O)Cl, barrier 24 kcal/mol, ΔE 6 kcal/mol
methyl hydroperoxide: COOC(O)CC(=O)O, barrier 33 kcal/mol, ΔE -18 kcal/mol
1-methoxybutadiene: COC/C=C\CC(=O)CC(=O)O, barrier 37 kcal/mol, ΔE -22 kcal/mol